Computed reactions, easiest found (gas phase, electronic energies; products apart; closed-shell steps only)

# CN1[C@@H](F)[C@]1(C)Cl

| product | barrier (kJ/mol) | reaction energy (kJ/mol) | kind |
|---|---|---|---|
| C=NC(C)(Cl)CF | 243 ± 2 | -57 ± 2 |  |


# N=C[O+]=[SiH-]

| product | barrier (kJ/mol) | reaction energy (kJ/mol) | kind |
|---|---|---|---|
| C#N.[H][H].[O+]#[Si-] | 145 ± 1 | 41 ± 1 |  |
| C=N.[O+]#[Si-] | 190 ± 1 | -27 ± 1 |  |
| C#N.O=[SiH2] | 195 ± 1 | 30 ± 1 | loss of hydrogen cyanide |
| [C-]#[NH+].[H][H].[O+]#[Si-] | 214 ± 1 | 105 ± 1 |  |
| C#N.[OH+]=[SiH-] | 252 ± 1 | 28 ± 1 | loss of hydrogen cyanide |


# C=C=C=C(F)C(N)N=N

| product | barrier (kJ/mol) | reaction energy (kJ/mol) | kind |
|---|---|---|---|
| C=C=C/C(F)=C/N.N#N | 53 ± 3 | -278 ± 3 | loss of nitrogen |


# COC(S)/C(C)=C/CO

| product | barrier (kJ/mol) | reaction energy (kJ/mol) | kind |
|---|---|---|---|
| C/C(C=S)=C\CO.CO | 163 ± 3 | 48 ± 3 | loss of methanol |
| C=CC(=C)C(S)OC.O | 275 ± 3 | 41 ± 3 | loss of water |
| CO[C@@H](S)[C@H](C)[C@H]1CO1 | 310 ± 3 | 41 ± 3 |  |


# C=C=C1CC=C1BO

| product | barrier (kJ/mol) | reaction energy (kJ/mol) | kind |
|---|---|---|---|
| C=C=C=C(BO)C=C | 150 ± 2 | -10 ± 2 | ring opening |
| CC1=C2CC=C2BO1 | 255 ± 2 | -3 ± 2 |  |
| C=C1[C@@H]2C=C[C@]12BO | 324 ± 9 | 67 ± 2 |  |
| C=CC1=C(BO)C=C1 | 333 ± 2 | 57 ± 9 | [1,5] hydrogen shift |


# C=C=C(C)C(C)(C)C=S

| product | barrier (kJ/mol) | reaction energy (kJ/mol) | kind |
|---|---|---|---|
| CC#CCSC=C(C)C | 121 ± 3 | 0 ± 3 | [3,3] sigmatropic shift |
| C=C(C)C=S.CC#CC | 209 ± 3 | 69 ± 3 |  |


# C=C(NCOC)OC

| product | barrier (kJ/mol) | reaction energy (kJ/mol) | kind |
|---|---|---|---|
| C=NC(=C)OC.CO | 244 ± 2 | 75 ± 2 | loss of methanol |
| COC/N=C(/C)OC | 252 ± 2 | -24 ± 2 | [1,3] hydrogen shift |
| CCC(=O)NCOC | 288 ± 2 | -146 ± 2 | [1,3] shift of a group |
| C=C(NC)OC.C=O | 312 ± 2 | 63 ± 2 | loss of formaldehyde |


# CC[C@@H](Cl)[C@H](C=N)OC

| product | barrier (kJ/mol) | reaction energy (kJ/mol) | kind |
|---|---|---|---|
| C=O.CCC(Cl)/C=C/N | 218 ± 3 | 42 ± 3 | loss of formaldehyde |
| C.CCC(Cl)C(=O)C=N | 382 ± 9 | -9 ± 3 | loss of methane |
| C#N.CCC(Cl)COC | 417 ± 9 | 41 ± 3 | loss of hydrogen cyanide |


# B/C=C(/C(C)C)C1SS1

| product | barrier (kJ/mol) | reaction energy (kJ/mol) | kind |
|---|---|---|---|
| CC(C)C1(C=S)C2[BH2-][S+]21 | 173 ± 3 | -6 ± 3 |  |


# CO/C(C=O)=C(/C)CN

| product | barrier (kJ/mol) | reaction energy (kJ/mol) | kind |
|---|---|---|---|
| C=C(CN)/C(=C\O)OC | 139 ± 3 | 38 ± 3 | [1,5] hydrogen shift |
| C.C/C(=C\N)C(=O)C=O | 287 ± 3 | -52 ± 3 | loss of methane |
| C=C(CN)C1(OC)CO1 | 288 ± 3 | 84 ± 3 |  |
| CO[C@@H](C=O)[C@@]1(C)CN1 | 295 ± 3 | 50 ± 3 |  |
| CO/C([C-]=O)=C(/C)C[NH3+] | 303 ± 3 | 299 ± 3 | [1,5] hydrogen shift |


# C/N=C(\SC=O)C1=C(C)N1

| product | barrier (kJ/mol) | reaction energy (kJ/mol) | kind |
|---|---|---|---|
| CN=C=C(SC=O)C(C)=N | 72 ± 3 | -209 ± 3 |  |
| CN=C=C1NC1(C)OC=S | 119 ± 3 | -14 ± 3 | [3,3] sigmatropic shift |
| C=NC(=S)C1=C(C)N1.C=O | 213 ± 3 | 119 ± 3 | loss of formaldehyde |


# CC(N)NS

| product | barrier (kJ/mol) | reaction energy (kJ/mol) | kind |
|---|---|---|---|
| C/C=N/S.N | 215 ± 2 | 46 ± 1 | loss of ammonia |
| CC=N.NS | 252 ± 2 | 73 ± 1 |  |
| C=CNS.N | 321 ± 2 | 73 ± 1 | loss of ammonia |
| C/C(N)=N/S.[H][H] | 353 ± 2 | 71 ± 2 | loss of hydrogen |